Computed activation energies (gas phase, no zero-point energy; relative to separate molecules; from a machine-learned potential, ±0.03 eV)

reaction, barrier (eV)
C#CCC(C)=N.CS >> C=C(CC(C)=N)SC  2.13